Easiest reactions found, calculated (electronic energies, gas phase; products apart; closed-shell steps only; machine-learned potential, ±1.5 kJ/mol)

reactant: CCC1(C)CCC=C1O
product: CCC1(C)CCCC1=O
reaction energy: -47 kJ/mol
barrier: 269 kJ/mol

reactant: CCC1(C)CCC=C1O
product: CC.CC1=C(O)C=CC1
reaction energy: 80 kJ/mol
barrier: 307 kJ/mol

reactant: CCC1(C)CCC=C1O
product: C.CCC1=C(O)C=CC1
reaction energy: 72 kJ/mol
barrier: 327 kJ/mol

reactant: CCC1(C)CCC=C1O
product: CCC(C)CCC=C=O
reaction energy: 57 kJ/mol
barrier: 356 kJ/mol